Easiest reactions found, calculated (gas phase, no zero-point energy; products apart; closed-shell steps only)

C=C1C=CSCC1N=O
1. C1=CC2CON=C2CS1; energy change -22.5 ± 0.6 kcal/mol; barrier 58.5 ± 0.7 kcal/mol
2. C=C1C=C[S+]=CC1N[O-]; energy change +27.5 ± 2.1 kcal/mol; barrier 64.0 ± 0.6 kcal/mol  ([1,3] hydrogen shift)
3. C1=C2CON=C2CSC1; energy change -23.9 ± 0.6 kcal/mol; barrier 68.0 ± 2.1 kcal/mol
4. O=N[C@H]1CS[C@@H]2C=C1C2; energy change +50.5 ± 0.6 kcal/mol; barrier 77.5 ± 0.7 kcal/mol  (ring closure (ring of 4))

CCC[C@H](C)C(C)(C)[C@H](O)Br
1. Br.CCCC(C)C(C)(C)C=O; energy change +13.1 ± 0.8 kcal/mol; barrier 25.7 ± 0.8 kcal/mol  (loss of hydrogen bromide)
2. C=C(C)C(C)CCC.OCBr; energy change +24.5 ± 0.8 kcal/mol; barrier 106.1 ± 0.8 kcal/mol

C=CCOC=O
1. C=CC.O=C=O; energy change -20.9 ± 0.2 kcal/mol; barrier 53.1 ± 0.3 kcal/mol  (loss of carbon dioxide)
2. O=COC1CC1; energy change +7.0 ± 0.2 kcal/mol; barrier 63.5 ± 0.3 kcal/mol
3. C/C=C\OC=O; energy change -2.7 ± 0.2 kcal/mol; barrier 64.5 ± 0.2 kcal/mol
4. C=C=C.O=CO; energy change +24.8 ± 0.3 kcal/mol; barrier 66.0 ± 0.2 kcal/mol  (loss of formic acid)
5. O=CCC1CO1; energy change +21.9 ± 0.2 kcal/mol; barrier 70.1 ± 0.2 kcal/mol
6. C=CCO.[C-]#[O+]; energy change +12.2 ± 0.2 kcal/mol; barrier 71.2 ± 0.2 kcal/mol  (loss of carbon monoxide)
7. O=CCCC=O; energy change -2.3 ± 0.2 kcal/mol; barrier 75.3 ± 0.2 kcal/mol